Lowest calculated barriers found (gas phase, no zero-point energy; reactants and products apart; closed-shell steps only; ±0.03 eV)

From CC(C)[C@H](Br)O[C@H](C)CO[SiH3]
- Br.C=CCO[SiH3].CC(C)C=O: Ea = 2.27 eV   reaction energy +1.51 eV
- CCCO[SiH2]OC(Br)C(C)C: Ea = 3.51 eV   reaction energy -1.72 eV

From CNC(C)=C=NC(C)C
- C=CC.CNC(C)C#N: Ea = 1.60 eV   reaction energy -0.26 eV

From CCC#CN=O.F[C@H]1N[C@@H]2C[C@H]12
- CCC(=C=NO)C[C@H]1C=N[C@@H]1F: Ea = 1.62 eV   reaction energy -2.48 eV

From COCP(C)CCl
- CCP(Cl)COC: Ea = 2.69 eV   reaction energy -0.71 eV
- COCCP(C)Cl: Ea = 2.77 eV   reaction energy -0.92 eV